Lowest calculated barriers found (gas phase, electronic energies; reactants and products apart; closed-shell steps only; machine-learned potential)

reaction, reaction energy, barrier (kJ/mol)
CC=[N+](C)C>>C=C[NH+](C)C,57 ± 1,370 ± 2
CC=[N+](C)C>>C=[N+](C)CC,27 ± 1,378 ± 2
BrC1=CCCO1.N=C1C=C1>>N=C1C[C@@H]1[C@@]1(Br)C=CCO1,-185 ± 3,120 ± 3
BrC1=CCCO1.N=C1C=C1>>BrC1(NC2C=C2)C=CCO1,-95 ± 3,227 ± 3
SCC1(Cl)CCO1>>Cl.S/C=C1/CCO1,81 ± 2,162 ± 2
SCC1(Cl)CCO1>>Cl.SCC1=CCO1,111 ± 2,171 ± 2
SCC1(Cl)CCO1>>SC1(CCl)CCO1,13 ± 2,194 ± 2
SCC1(Cl)CCO1>>C=C.O=C(Cl)CS,16 ± 2,248 ± 2
SCC1(Cl)CCO1>>O=C(CS)CCCl,-78 ± 2,263 ± 2
SCC1(Cl)CCO1>>C=C(Cl)CS.C=O,72 ± 2,279 ± 9
SCC1(Cl)CCO1>>OCC/C(Cl)=C/S,-20 ± 2,286 ± 2
CC(=O)N(CO)C(C)O>>C/C(O)=N\C(C)O.C=O,132 ± 3,132 ± 3
CC(=O)N(CO)C(C)O>>C/C(O)=N/CO.CC=O,109 ± 3,220 ± 3
CC(=O)N(CO)C(C)O>>CC(=O)NCO.CC=O,51 ± 3,224 ± 3
CC(=O)N(CO)C(C)O>>C=O.CC(=O)NC(C)O,66 ± 3,230 ± 3